Calculated relative energies of isomers, kcal/mol (electronic energies, gas phase; best shapes found; from a machine-learned potential, ±0.7 kcal/mol)

C=C=NSC1=NCCN1N < C=C=NS/C(=N\N)NC=C < C=C=NSC(=N\N)/N=C/C
0.0, 2.2, 5.0